Loss of ethanol, calculated barrier and reaction energy (electronic energies, gas phase; products apart; closed-shell steps only; ±1.8 kJ/mol)

(barrier, reaction energy; kJ/mol)
- C=C=CC(C)(CC)OCC → C=C=C/C(C)=C/C.CCO: 279, 57
- C=C=CC(C)(CC)OCC → C#C/C=C(/C)CC.CCO: 278, 61
- CCOC(=O)C(C)CS → CC(=C=O)CS.CCO: 337, 182
- C=C=CC(C)(CC)OCC → C=C=C=C(C)CC.CCO: 281, 96